Calculated reactions (gas phase, no zero-point energy; ±0.6 kcal/mol)

C[C:3](COS(=O)([CH3:1])=[O:2])=[O:4]>>C[C:3]1([OH:4])COS(=O)(=[CH2:1])[O:2]1
broken C1-H5; formed O2-C3, O4-H5
energy change 43 kcal/mol   Ea = 53 kcal/mol

CC([CH2:1]OS(C)(=O)=O)=[O:2]>>C/C(=[CH:1]/OS(C)(=O)=O)[OH:2]
broken C1-H3; formed O2-H3
energy change 8 kcal/mol   Ea = 56 kcal/mol

C[S:1](=O)(OCC([CH3:3])=[O:4])=[O:2]>>C[S:1]1(=O)([OH:2])OCC(=[CH2:3])[O:4]1
broken C3-H5; formed S1-O4, O2-H5
energy change 53 kcal/mol   Ea = 69 kcal/mol

CC(=O)COS(=O)([CH3:1])=[O:2]>>CC(=O)COS(=O)(=[CH2:1])[OH:2]
broken C1-H3; formed O2-H3
energy change 50 kcal/mol   Ea = 70 kcal/mol

CS(=O)(=O)OCC([CH3:1])=[O:2]>>CS(=O)(=O)OCC(=[CH2:1])[OH:2]
broken C1-H3; formed O2-H3
energy change 13 kcal/mol   Ea = 72 kcal/mol